Isomers by computed energy, kcal/mol (gas phase, electronic energies; best shapes found; machine-learned potential, ±0.6 kcal/mol)

CO[C@@H]1CC[C@](C)(S)C1  0
COC(C)CCC(C)=S  10
C=C(S)CCC(C)OC  16

---

C=C(C)C(=N)N(C)C  0
C=C/C(=N/C)N(C)C  16
C=C=C(NC)N(C)C  33
C=C[C-](NC)[N+](=C)C  42
CC1=C(N(C)C)N1C  64
C=C=C([N-]C)[NH+](C)C  67

---

CCC1=NC(=N)C(C)N1  0
C/C=C1\N=C(N)C(C)N1  7
C/C=C1\NC(=N)C(C)N1  10
C=CC(=N)N/C(N)=C\C  25
C/C=N/C(=C/C)NC=N  27
CC=C=NC(C)C(=N)N  31
C/C=C1\[N-]C(=N)C(C)[NH2+]1  41
C/C=C(\N)NC(C)=C=N  45

---

CC(=N)CCCC=N  0
CC1=CCCCNN1  16
C=CNNC(C)C=C  37

---

CC1(C(=N)C[SiH3])CC1  0
CC1(C/N=C\[SiH3])CC1  17
CC1([C@@H]2N[C@@H]2[SiH3])CC1  22
CC1([SiH3])CC[NH+]2[CH-]C21  54

---

N=C(O)SCC=O  0
O=C1NOCCS1  25
OC1=NOCCS1  32
C=CONC(O)=S  43
C=CS/C(O)=N\O  46
O=C=NOCCS  46

---

CC(=C/Br)/C=C/N  0
CC(/C=C\N)=C\Br  3
CC1=C[C@@H](N)[C@H]1Br  10

---

O=NOCc1ccco1  0
O=NO/C=C1/C=CCO1  15
C=C1OC=CC1ON=O  16
O=NO/C=C1\C=CCO1  16

---

C/C=C/CC(=C=S)C(C)=O  0
C=C1O[C@@H](C)[C@H](C)C1=C=S  2
C=CC(C)OC(C)=C=C=S  24

---

CN1C[C@@H](Br)O[C@@H](Cl)C1  0
CN(CC=O)CC(Cl)Br  9
C[NH+]1C[C-](Br)OC(Cl)C1  61